Computed barriers and reaction energies (electronic energies, gas phase; reactants and products apart; closed-shell steps only)

reactant: S[C:1]1=C=[N:2][S:3]CO1
product: S[C:1]1(C#[N:2])OC[S:3]1
bonds: broken N2–S3; formed C1–S3
barrier: 4 ± 2 kcal/mol
reaction energy: -38 ± 1 kcal/mol

reactant: C1OC([SH:1])=[C:2]=NS1
product: C1OC(=[S:1])[CH:2]=NS1
bonds: broken S1–H3; formed C2–H3
barrier: 16 ± 1 kcal/mol
reaction energy: -49 ± 1 kcal/mol

reactant: CN[CH:3]([P:2](C)C(C)=[CH2:1])[CH2:4]O
product: CC([CH3:1])=[P:2]C.CN/[CH:3]=[CH:4]\O
bonds: broken P2–C3, C4–H5; formed C1–H5
barrier: 51 ± 1 kcal/mol
reaction energy: 18 ± 1 kcal/mol

reactant: CNC(C[OH:3])P(C)[C:2](C)=[CH2:1]
product: CN[C@H]1C[O:3][CH2:1][C@H:2](C)P1C
bonds: broken O3–H4; formed C1–O3, C2–H4
barrier: 70 ± 1 kcal/mol
reaction energy: -11 ± 1 kcal/mol

reactant: C=C(C)P(C)[CH:1](NC)[CH2:2][OH:3]
product: C=C(C)P(C)[C:1](NC)=[CH2:2].[OH2:3]
bonds: broken C1–H4, C2–O3; formed O3–H4
barrier: 72 ± 1 kcal/mol
reaction energy: 3 ± 1 kcal/mol

reactant: C=C(C)[P:1](C)[CH:2](NC)[CH2:3][OH:4]
product: C=C(C)[P:1](C)[OH:4].CN[CH:2]=[CH2:3]
bonds: broken P1–C2, C3–O4; formed P1–O4
barrier: 78 ± 1 kcal/mol
reaction energy: -2 ± 1 kcal/mol

reactant: CP(C(CO)[NH:3]C)[C:2](C)=[CH2:1]
product: CP1C(CO)[N:3](C)[C:2]1(C)[CH3:1]
bonds: broken N3–H4; formed C1–H4, C2–N3
barrier: 90 ± 1 kcal/mol
reaction energy: -4 ± 1 kcal/mol

reactant: C=C(C)P(C)[CH:1](NC)[CH2:2][OH:3]
product: C=C(C)P(C)[CH2:1]NC.[CH2:2]=[O:3]
bonds: broken C1–C2, O3–H4; formed C1–H4
barrier: 90 ± 1 kcal/mol
reaction energy: 20 ± 1 kcal/mol

reactant: C1N[O:4][CH2:3]CO1.F[C:1](Cl)=[C:2]1CC1
product: F[C:1]1(Cl)[C:2]2(CC2)[O:4]NCOC[CH2:3]1
bonds: broken C3–O4; formed C1–C3, C2–O4
barrier: 70 ± 1 kcal/mol
reaction energy: -42 ± 1 kcal/mol